Easiest reactions found, calculated (gas phase, no zero-point energy; reactants and products apart; closed-shell steps only)

**CCSBCCl.Cl[C@@]1(Br)[C@H]2O[C@H]21**
1. CC[S+]1[BH-](CCl)C1(Cl)C(Br)C=O; energy change -65.8 ± 0.8 kcal/mol, Ea = 30.8 ± 0.8 kcal/mol

---

**C=C1OC(Cl)C(C)(C)O1**
1. C=C(C)C(Cl)OC(C)=O; energy change -10.6 ± 0.6 kcal/mol, Ea = 51.7 ± 0.7 kcal/mol
2. C=C(O)OC(Cl)C(=C)C; energy change +16.9 ± 0.6 kcal/mol, Ea = 71.8 ± 0.7 kcal/mol

---

**CC1(C)ONC=NC1=N**
1. CC(C)=O.N=C=NC=N; energy change -6.7 ± 0.6 kcal/mol, Ea = 45.0 ± 0.6 kcal/mol
2. CC1(C)ON[C]NC1=N; energy change +17.5 ± 0.6 kcal/mol, Ea = 71.4 ± 0.6 kcal/mol
3. CC1(C)ON=CN=C1N; energy change -10.7 ± 0.7 kcal/mol, Ea = 71.7 ± 0.7 kcal/mol
4. CC(C)=C(N)/N=C\N=O; energy change +33.6 ± 2.1 kcal/mol, Ea = 74.5 ± 0.6 kcal/mol

---

**C#C/C=C1/[C@H](Cl)[C@@H](C)O[C@H]1C**
1. C=C=CC1=C(C)O[C@H](C)[C@H]1Cl; energy change -8.8 ± 0.8 kcal/mol, Ea = 46.7 ± 0.8 kcal/mol
2. C=C=C[C@@]12C[C@@H]1O[C@H](C)[C@H]2Cl; energy change +14.4 ± 0.8 kcal/mol, Ea = 68.9 ± 2.1 kcal/mol
3. C#C[CH-]C1=C(Cl)[C@@H](C)[OH+][C@H]1C; energy change +69.7 ± 0.8 kcal/mol, Ea = 73.3 ± 0.8 kcal/mol

---

**C/C=N/C(=O)F.CSNC1CC1**
1. CSNC1(C(C)/N=C(\O)F)CC1; energy change -12.7 ± 0.8 kcal/mol, Ea = 40.0 ± 0.8 kcal/mol

---

**NCC(=O)CC(O)S**
1. C=C(O)CN.O=CS; energy change +19.8 ± 0.6 kcal/mol, Ea = 38.5 ± 0.6 kcal/mol
2. C=C(O)CN.OC=S; energy change +20.7 ± 0.6 kcal/mol, Ea = 39.2 ± 0.6 kcal/mol
3. NCC(=O)CC=S.O; energy change +15.4 ± 0.6 kcal/mol, Ea = 46.5 ± 0.6 kcal/mol
4. NCC(=O)CC=O.S; energy change +14.3 ± 0.6 kcal/mol, Ea = 51.3 ± 0.6 kcal/mol
5. NC[C@]1(O)C[C@H](S)O1; energy change +10.5 ± 0.6 kcal/mol, Ea = 55.0 ± 0.6 kcal/mol
6. NC/C(O)=C\C(O)S; energy change +12.1 ± 0.6 kcal/mol, Ea = 69.5 ± 0.6 kcal/mol
7. CC(=O)CN.OC=S; energy change +10.8 ± 0.6 kcal/mol, Ea = 82.4 ± 0.6 kcal/mol